Lowest calculated barriers found (electronic energies, gas phase; products apart; from a machine-learned potential)

Reactions of CO/C(S)=C(\C)C=O

| product | reaction energy (kJ/mol) | barrier (kJ/mol) | kind |
|---|---|---|---|
| CC(=C=S)C=O.CO | 81 ± 2 | 163 ± 2 | loss of methanol |
| COC(=S)C(C)C=O | -36 ± 2 | 181 ± 2 | [1,3] hydrogen shift |
| CC(C)(C=O)C(=O)S | -87 ± 2 | 250 ± 9 | [1,3] shift of a group |
| C.C=C(C=O)C(=O)S | -2 ± 2 | 254 ± 9 | loss of methane |

Reactions of CC=C=C(C)B(S)C=N

| product | reaction energy (kJ/mol) | barrier (kJ/mol) | kind |
|---|---|---|---|
| C/C=C1\[NH+]=C[B-](S)=C1C | -51 ± 3 | 89 ± 3 | ring closure (ring of 5) |
| C/C=C\C1(C)SB1C=N | 20 ± 3 | 157 ± 3 |  |